Ring opening: 12 computed examples (gas phase, no zero-point energy; closed-shell steps only)

(barrier, reaction energy; kcal/mol)
COC1NC(=C(/C)O)/C1=C/N → CO/C=C(C=[NH2+])/C([NH-])=C(\C)O: 39.9 ± 2.1, 17.9 ± 2.1
FSC(=S)O[C@@H]1N[C@H]1F → F[CH-]/[NH+]=C/OC(=S)SF: 39.7 ± 0.6, 29.4 ± 0.6
CNC1(C)CC2=C1ONCC2 → C=C1CCNO/C1=C(/C)NC: 30.9 ± 0.8, -11.1 ± 0.8
ClC#C[C@@]12CC[C@@H]1O2 → ClC#C[C-]1CCC=[O+]1: 36.4 ± 2.1, 12.7 ± 2.1
N#CC1(O)COC1=S → C=[O+]/C([S-])=C(\O)C#N: 54.2 ± 2.1, 37.5 ± 2.1
CS[C@@H]1C(N)=C(C)[C@H]1O → CS/C=C(N)/C(C)=C/O: 25.4 ± 0.6, -7.3 ± 0.6
C/C(NN)=C1\N=CNN1 → C/C(=[NH+]/N)C(=N)[N-]C=N: 40.9 ± 2.1, 0.5 ± 0.6
C=CC1PN1C#CCl → C=CC=[PH]=NC#CCl: 29.1 ± 2.1, 5.4 ± 0.6
C/C(NN)=C1\N=CNN1 → C/C(=[NH+]\N)C(=N)[N-]C=N: 31.1 ± 0.6, -3.2 ± 0.6
CCC1(C(C)=C=N)NN1 → CC/C(=[NH+]/[NH-])C(C)=C=N: 48.0 ± 0.6, 4.4 ± 0.6
C[C@@](N)(C=N)[C@@]1(O)NO1 → CC(N)(C=N)/C(O)=[NH+]\[O-]: 33.9 ± 0.6, -1.4 ± 0.7
CC1=CC(=O)C1(C)P(C)O → C/C(C=C=O)=C(/C)P(C)O: 33.0 ± 0.7, 2.4 ± 0.7